Easiest reactions found, calculated (electronic energies, gas phase; products apart; closed-shell steps only; machine-learned potential, ±0.5 kcal/mol)

# CC(C)C[NH2+][BH2-]O
  CC(C)C.NBO   activation energy 77.3 kcal/mol, ΔE -28.9 kcal/mol